Calculated reaction energies (gas phase, electronic energies; relative to separate molecules; products apart, ions in contact; closed-shell steps only; machine-learned potential)

Start: C/C=C(\O)OC1(O)C=C1
→ C[C@@H](C(=O)O)[C@@H]1C=C1O: ΔE = -32.5 ± 0.4 kcal/mol
→ C[C@@H](C(=O)O)[C@H]1C=C1O: ΔE = -31.9 ± 0.4 kcal/mol
→ CCC(=O)O.O=C1C=C1: ΔE = -21.6 ± 0.4 kcal/mol
→ C=CC(=O)O/C(O)=C/C: ΔE = -53.5 ± 0.4 kcal/mol
Start: C=C/N=C(\N)C1=CB1O
→ C/C=N\C(=N)C1=CB1O: ΔE = 2.9 ± 0.6 kcal/mol
→ NC1(C2=CB2O)CC=N1: ΔE = 15.4 ± 0.6 kcal/mol
Start: C1=NCNCO1.CC(C)=C=S
→ C1=NC=NCO1.CC(C)=CS: ΔE = -8.2 ± 0.8 kcal/mol
→ CC(C)=CSC1N=CNCO1: ΔE = -24.1 ± 0.8 kcal/mol
→ CC(C)(C=S)C1N=CNCO1: ΔE = -24.6 ± 0.8 kcal/mol
Start: N=C=C1NC1=O.N=CON=C=S
→ N#CC1=C([O-])N1.[NH2+]=CON=C=S: ΔE = 4.7 ± 0.8 kcal/mol
Start: C=N/C(C)=C(\O)C(C)=O
→ C=NC(=C)/C(O)=C(/C)O: ΔE = 14.5 ± 0.6 kcal/mol
→ CC(=O)C1(O)CN=C1C: ΔE = 5.4 ± 0.7 kcal/mol
→ C=C(NC)C(=O)C(C)=O: ΔE = -1.2 ± 0.6 kcal/mol
→ C=NC(C)=C=O.CC=O: ΔE = 34.1 ± 0.6 kcal/mol
Start: C=C(N)OC(C)ON(O)O
→ C=C(N)OC(C)O.O=NO: ΔE = -30.8 ± 0.7 kcal/mol
→ C=C(N)OC(C)ON=O.O: ΔE = -31.6 ± 0.7 kcal/mol
→ C=C=N.CC(O)ON(O)O: ΔE = 23.6 ± 0.7 kcal/mol
Start: C=C[C@@H]1CO[C@@]2(C)C[C@@]2(C)O1
→ C=CC1COC(=C)C(C)(C)O1: ΔE = -11.9 ± 0.4 kcal/mol
Start: C=CC(N)CF.S=CC1C=CC1
→ C[C@@H](S/C=C1/C=CC1)[C@@H](N)CF: ΔE = -25.5 ± 0.9 kcal/mol
→ N/C(=C\C[C@H]1C[C@H](C=S)C1)CF: ΔE = -34.0 ± 0.8 kcal/mol
Start: C=C(C#COC)SC
→ C=C=C=COC.C=S: ΔE = 25.7 ± 0.6 kcal/mol
→ C=C(SC)C(C)=C=O: ΔE = -42.5 ± 0.6 kcal/mol
→ CCC(=S)C#COC: ΔE = -7.0 ± 0.6 kcal/mol
→ CSC(C)=C=C1CO1: ΔE = 1.2 ± 0.6 kcal/mol
Start: C[C@@H](O)C[C@@H]1CC[C@H](C)O1
→ CCCCC(=O)CC(C)O: ΔE = -3.0 ± 0.4 kcal/mol
→ C.C[C@H]1CC[C@@H](CC=O)O1: ΔE = 15.3 ± 0.4 kcal/mol
→ C[C@H](O)C/C=C\C[C@@H](C)O: ΔE = 13.7 ± 0.4 kcal/mol
→ CC=O.C[C@@H]1CC[C@H](C)O1: ΔE = 16.0 ± 0.4 kcal/mol
→ CC[C@H](C)O/C=C/[C@@H](C)O: ΔE = 19.4 ± 0.4 kcal/mol
→ CC(C)O.CC1CC=CO1: ΔE = 25.2 ± 0.4 kcal/mol
Start: N=C1C(=S)[C@@H]2C[C@]12O
→ N=C1C(=O)CC=C1S: ΔE = -42.0 ± 0.6 kcal/mol
→ CC1C(=O)C(=N)C1=S: ΔE = -14.2 ± 0.6 kcal/mol
→ N=CC(=S)C1CC1=O: ΔE = 0.7 ± 0.6 kcal/mol
Start: O=NC1=C=NCCC1
→ C1CN=C2ON=C2C1: ΔE = -31.2 ± 2.1 kcal/mol
→ C=C.C=C(C#N)N=O: ΔE = -5.1 ± 2.1 kcal/mol
→ O[N-]C1=CCC[N+]#C1: ΔE = 11.7 ± 2.1 kcal/mol
→ C=C.C=NC#CN=O: ΔE = 46.2 ± 2.1 kcal/mol